Lowest calculated barriers found (gas phase, no zero-point energy; reactants and products apart; closed-shell steps only; machine-learned potential)

From C/C=N/SN1CO1
* C/C=N/[S+]=N\C[O-], activation energy 17.2 ± 2.1 kcal/mol, reaction energy 15.2 ± 2.1 kcal/mol
From CS[C@@H]1O[C@](C)(O)CN1ON
* CSC(O)N(CC(C)=O)ON, activation energy 48.0 ± 0.8 kcal/mol, reaction energy 4.0 ± 0.8 kcal/mol
* C=C(O)CN(ON)C(O)SC, activation energy 61.9 ± 0.8 kcal/mol, reaction energy 17.2 ± 0.8 kcal/mol
* CSC1OC(C)=CN1ON.O, activation energy 71.2 ± 0.8 kcal/mol, reaction energy 20.0 ± 0.8 kcal/mol
From FC(=S)C1=CN1.O=C1PC=C1O
* O=C1P=C[C@@]1(O)[C@H]1N[C@@H]1C(F)=S, activation energy 5.3 ± 0.9 kcal/mol, reaction energy -63.6 ± 0.8 kcal/mol
* [O-]C1=C(O)[C@@H]([C@]2(C(F)=S)C=[NH+]2)P1, activation energy 13.9 ± 0.8 kcal/mol, reaction energy -8.0 ± 2.2 kcal/mol
* O=C1P=C[C@@]1(O)[C@](F)(S)C1=CN1, activation energy 17.6 ± 0.9 kcal/mol, reaction energy -10.6 ± 0.8 kcal/mol
* OC1=C2O[C@@H]3N[C@]3(C(F)=S)[C@H]1P2, activation energy 26.0 ± 0.8 kcal/mol, reaction energy -7.4 ± 0.9 kcal/mol